Computed barriers and reaction energies (gas phase, no zero-point energy; products apart; closed-shell steps only; ±0.6 kcal/mol)

reactant: N[C@H](CO)[CH2:1][C@H:2](CF)[F:3]
product: NC(CO)/[CH:1]=[CH:2]/CF.[FH:3]
bonds: broken C1-H4, C2-F3; formed F3-H4
reaction energy: 14.9 kcal/mol
barrier: 61.3 kcal/mol

reactant: N[C@H](CO)C[C@@H:1]([F:2])[CH2:3]F
product: NC(CO)C/[CH:1]=[CH:3]\F.[FH:2]
bonds: broken C1-F2, C3-H4; formed F2-H4
reaction energy: 12.7 kcal/mol
barrier: 65.1 kcal/mol

reactant: N[C@H](CO)C[C@@H:1](F)[CH2:2][F:3]
product: NC(CO)C[C:1](F)=[CH2:2].[FH:3]
bonds: broken C1-H4, C2-F3; formed F3-H4
reaction energy: 8.4 kcal/mol
barrier: 67.9 kcal/mol

reactant: O[CH2:2][C@H](C[C@@H](F)CF)[NH2:1]
product: O[CH-:2][C@H](C[C@@H](F)CF)[NH3+:1]
bonds: broken C2-H3; formed N1-H3
reaction energy: 67.8 kcal/mol
barrier: 72.2 kcal/mol

reactant: N[C@@H:1](C[C@@H](F)CF)[CH2:2][OH:3]
product: N[C:1](CC(F)CF)=[CH2:2].[OH2:3]
bonds: broken C1-H4, C2-O3; formed O3-H4
reaction energy: 5.3 kcal/mol
barrier: 74.8 kcal/mol

reactant: N[C@@H:1](C[C@@H](F)CF)[CH2:2][OH:3]
product: N[CH2:1]CC(F)CF.[CH2:2]=[O:3]
bonds: broken C1-C2, O3-H4; formed C1-H4
reaction energy: 20.1 kcal/mol
barrier: 99.6 kcal/mol